Loss of water, calculated (gas phase, electronic energies; products apart; closed-shell steps only)

(barrier, reaction energy; eV)
- OC1(O)C=NNC(CF)C1 → O.O=C1C=NNC(CF)C1: 1.97 ± 0.03, 0.28 ± 0.03
- CNNC1(O)CCCO1 → CN/N=C1\CCCO1.O: 2.08 ± 0.03, 0.51 ± 0.03
- COC(CO)=C(O)O → COC(=C=O)CO.O: 2.17 ± 0.01, 0.94 ± 0.01
- CC(N)(O)C(=N)CO → C=C(N)C(=N)CO.O: 2.50 ± 0.02, 0.65 ± 0.02
- C[C@H]1NC2=C1[C@@H](O)OC2 → CC1NC2=COC=C21.O: 2.56 ± 0.03, 0.25 ± 0.03
- C/C(Br)=C(\F)SO → C=C(Br)C(F)=S.O: 2.70 ± 0.02, -0.17 ± 0.02
- OC1(S)CN1 → O.SC1=NC1: 2.75 ± 0.02, 0.75 ± 0.02
- O=C1CCC(O)N1 → O.O=C1CC=CN1: 2.83 ± 0.02, 0.72 ± 0.02
- C=CC(O)(CC)SCC → C=C/C(=C\C)SCC.O: 2.92 ± 0.03, 0.54 ± 0.03
- C=N[C@]1(S)CN[C@H]1O → C=NC1(S)C=NC1.O: 2.94 ± 0.02, 0.85 ± 0.02
- CC1=NC(C)(O)CCO1 → C=C1N=C(C)CCO1.O: 3.15 ± 0.03, 1.06 ± 0.03
- C[C@H](F)[C@](C)(O)CCl → C=C(CCl)C(C)F.O: 3.32 ± 0.02, 0.80 ± 0.02
- C=C=C(C)C[C@H]1C[C@@H]1O → C=C=C(C)CC1=CC1.O: 3.70 ± 0.02, 1.58 ± 0.02
- CC/C=C(/O)OC → CCC#COC.O: 3.74 ± 0.01, 1.67 ± 0.01
- C#C/C(C)=C(/O)CO → C#CC(C)=C=CO.O: 3.97 ± 0.02, 1.39 ± 0.01